Loss of hydrogen sulfide, calculated reaction energy (electronic energies, gas phase; products apart; closed-shell steps only; machine-learned potential, ±3 kJ/mol)

(reaction energy; kJ/mol)
C/C(O)=C(/C(C)C)C(F)(S)S → C=C(O)/C(=C(/F)S)C(C)C.S: 68
C#CNC(C)(S)OC → C#C/N=C(/C)OC.S: 31
SCC(S)ON1CC1 → S.S/C=C/ON1CC1: 94
C=C(CN)C(N)S → C=C(C=N)CN.S: 55
CNC[C@H](C)[SiH2][C@@H](C)S → C/C=[SiH]/C(C)CNC.S: 167
CC(O)(S)CC=C(P)P → CC(=O)CC=C(P)P.S: 41